[R]CC(N)(O)C(=O)O (loss of water): calculated barriers for 5 substituents R (gas phase, electronic energies; products apart; closed-shell steps only; lowest routes found; ±0.6 kcal/mol)

R = isopropyl: CC(C)CC(N)(O)C(=O)O → CC(C)CC(=N)C(=O)O.O

barrier, reaction energy (kcal/mol)
- mercapto  58.2  14.4
- H  58.3  12.5
- isopropyl  58.6  12.6
- hydroxy  60.5  14.5
- formyl  60.6  12.7